Reactions found by calculation (electronic energies, gas phase; relative to the pair in contact; products in contact; from a machine-learned potential)

COc1ccc([CH2:1][Si](C)(C)Cl)cc1.[OH-:2] → COc1ccc([CH-:1][Si](C)(C)Cl)cc1.[OH2:2] (hydrogen transfer between molecules): broken C1–H3; formed H3–O2; barrier 23 ± 4 kJ/mol, reaction energy -26 ± 4 kJ/mol

* * *

CC(=O)[CH2:1]C[Si](C)(C)Cl.[OH-:2] → C/C([O-])=[CH:1]/C[Si](C)(C)Cl.[OH2:2] (hydrogen transfer between molecules): broken C1–H3; formed H3–O2; barrier 11 ± 3 kJ/mol, reaction energy -57 ± 3 kJ/mol

C[Si](C)(Cl)CCC(=O)[CH3:1].[OH-:2] → C[Si](C)(Cl)CCC([O-])=[CH2:1].[OH2:2] (hydrogen transfer between molecules): broken C1–H3; formed H3–O2; barrier 20 ± 3 kJ/mol, reaction energy -82 ± 3 kJ/mol

CC(=O)CC[Si](C)(Cl)[CH3:1].[OH-:2] → CC(=O)CC[Si](C)(Cl)[CH2-:1].[OH2:2] (hydrogen transfer between molecules): broken C1–H3; formed H3–O2; barrier 51 ± 3 kJ/mol, reaction energy +3 ± 3 kJ/mol

* * *

C[Si](C)(Cl)[CH3:1].[OH-:2] → C[Si](C)(Cl)[CH2-:1].[OH2:2] (hydrogen transfer between molecules): broken C1–H3; formed H3–O2; barrier 20 ± 2 kJ/mol, reaction energy -24 ± 2 kJ/mol

* * *

C[Si](C)(Cl)[CH2:1]Br.[OH-:2] → C[Si](C)(Cl)[CH-:1]Br.[OH2:2] (hydrogen transfer between molecules): broken C1–H3; formed H3–O2; barrier 8 ± 2 kJ/mol, reaction energy -31 ± 2 kJ/mol

* * *

C[Si](C)(Cl)C[CH2:1][Cl:2].[OH-:3] → C[Si](C)(Cl)C[CH2:1][OH:3].[Cl-:2] (substitution at carbon): broken C1–Cl2; formed C1–O3; barrier 28 ± 2 kJ/mol, reaction energy -187 ± 2 kJ/mol

C[Si](C)(Cl)[CH2:1][CH2:2][Cl:3].[OH-:4] → C[Si](C)(Cl)[CH:1]=[CH2:2].[Cl-:3].[OH2:4] (loss of chloride): broken C1–H5, C2–Cl3; formed H5–O4; barrier 37 ± 2 kJ/mol, reaction energy -181 ± 2 kJ/mol

C[Si](C)(Cl)C[CH2:1]Cl.[OH-:2] → C[Si](C)(Cl)C[CH-:1]Cl.[OH2:2] (hydrogen transfer between molecules): broken C1–H3; formed H3–O2; barrier 41 ± 2 kJ/mol, reaction energy +29 ± 2 kJ/mol

* * *

CC#C[CH2:1][Si](C)(C)Cl.[OH-:2] → C[C-]=C=[CH:1][Si](C)(C)Cl.[OH2:2] (hydrogen transfer between molecules): broken C1–H3; formed H3–O2; barrier 3 ± 3 kJ/mol, reaction energy -64 ± 3 kJ/mol